Loss of carbon monoxide, calculated reaction energy (gas phase, electronic energies; products apart; closed-shell steps only; from a machine-learned potential, ±0.6 kcal/mol)

reaction energy in kcal/mol
C=C(F)C(C)(C)CC(=O)Cl | C=C(F)C(C)(C)CCl.[C-]#[O+] | +10
N=C1COC(=O)CS1 | N=C1COCS1.[C-]#[O+] | +20
CC(=O)OC(O)CC(=O)CCC#N | COC(O)CC(=O)CCC#N.[C-]#[O+] | +30
C#CCC(O)CC(=O)CCC(C)=O | C#CCC(O)CCCC(C)=O.[C-]#[O+] | +12
C[C@@H](OC=O)[C@@H]1CN1 | C[C@@H](O)[C@@H]1CN1.[C-]#[O+] | +10